Isomers, calculated energies in eV (gas phase, no zero-point energy; best shapes found; ±0.03 eV)

CC(=O)[Si](C)(Cl)C(C)=S  0.00
C=C(S)[Si@@]1(C)O[C@]1(C)Cl  1.35
CC(=S)[Si@@]1(C)O[C@]1(C)Cl  1.35

CN/C(CC=O)=N\OC  0.00
CN/C(=C\C=O)NOC  0.04
CNC(/C=C/O)=N\OC  0.33
C/N=C1/CC(O)N1OC  0.66